Computed reactant, transition state and product (gas phase, no zero-point energy; ±0.7 kcal/mol)

C#C[Si](N)(CC)C(=C)O → C=C1C(=O)C[Si]1(N)CC

20
reactant, positions in Å
C -2.5 2.3 -0.2
C -1.8 1.4 -0.2
Si -0.5 -0.0 -0.0
N -1.2 -1.6 0.1
C 0.5 0.1 -1.6
C 1.7 -0.9 -1.6
C 0.3 0.4 1.5
C 1.0 -0.5 2.2
O 0.4 1.7 2.0
H -3.2 3.1 -0.3
H -1.7 -1.8 0.9
H -1.5 -2.1 -0.7
H -0.1 -0.1 -2.4
H 0.9 1.1 -1.6
H 2.3 -0.8 -2.4
H 1.3 -1.9 -1.5
H 2.3 -0.8 -0.7
H 1.0 -1.5 1.9
H 1.6 -0.3 3.1
H -0.3 2.2 1.5

20
transition state, 50.8 kcal/mol above the reactant
C -2.0 2.3 0.5
C -1.9 1.1 -0.0
Si -0.6 -0.1 -0.1
N -1.2 -1.7 0.0
C 0.5 0.1 -1.6
C 1.6 -1.0 -1.6
C 0.2 0.7 1.5
C 0.9 -0.4 2.1
O 0.3 1.9 1.8
H -2.6 3.2 0.2
H -1.9 -2.0 0.7
H -0.6 -2.5 -0.3
H -0.1 -0.0 -2.5
H 0.9 1.1 -1.5
H 2.3 -0.8 -2.4
H 1.3 -2.0 -1.7
H 2.2 -0.9 -0.7
H 0.6 -1.4 1.8
H 1.7 -0.2 2.7
H -1.1 2.5 1.2

20
product, -17.3 kcal/mol relative to the reactant
C -1.8 2.3 0.8
C -0.9 1.3 0.9
Si -0.2 -0.3 0.1
N -1.2 -1.7 0.1
C 0.6 -0.1 -1.6
C 1.5 -1.3 -1.9
C 0.2 1.2 1.9
C 0.9 -0.1 1.6
O 0.4 2.0 2.8
H -2.5 2.3 -0.0
H -1.6 -2.0 -0.8
H -1.7 -2.0 0.9
H -0.2 -0.0 -2.3
H 1.1 0.8 -1.6
H 1.9 -1.1 -2.9
H 0.9 -2.2 -2.0
H 2.3 -1.4 -1.2
H 0.8 -0.8 2.4
H 2.0 0.0 1.5
H -1.8 3.1 1.5

Changing bonds at start, saddle and product (Å; atoms numbered as listed): Si3-C7 1.87, 2.04, 2.42; O9-H20 0.96, 1.63, 2.79; C1-H20 2.81, 1.15, 1.08; C2-C7 2.90, 2.71, 1.51; Si3-C8 2.82, 2.67, 1.89


C=CN(CN)PC(=C=S)C#N → N#CC1=C([S-])CC=[N+](CN)P1 (ring closure (ring of 6))

19
reactant, positions in Å
C -2.4 -0.7 0.2
C -1.5 0.2 0.7
N -0.4 0.7 0.0
C 0.7 1.1 0.9
N 0.2 2.2 1.8
P -0.1 0.3 -1.6
C 0.9 -1.2 -1.5
C 0.5 -2.3 -2.2
S -0.2 -3.5 -2.9
C 2.1 -1.3 -0.8
N 3.1 -1.2 -0.2
H -2.3 -1.1 -0.8
H -3.3 -1.0 0.7
H -1.7 0.6 1.7
H 1.5 1.4 0.3
H 1.0 0.3 1.6
H 0.2 3.1 1.3
H 0.8 2.3 2.6
H 1.0 1.2 -1.7

19
transition state, 13.5 kcal/mol above the reactant
C -1.9 -0.7 -0.6
C -1.3 0.1 0.3
N -0.3 0.9 0.1
C 0.6 1.4 1.2
N -0.2 1.7 2.3
P 0.3 0.8 -1.5
C 0.7 -1.0 -1.5
C -0.1 -2.0 -1.1
S -0.5 -3.5 -0.8
C 2.0 -1.3 -1.9
N 3.1 -1.6 -2.3
H -1.9 -0.4 -1.7
H -2.6 -1.4 -0.3
H -1.5 -0.1 1.4
H 1.2 2.2 0.8
H 1.2 0.5 1.4
H -0.5 2.6 2.3
H 0.3 1.6 3.2
H 1.6 1.3 -1.2

19
product, -4.2 kcal/mol relative to the reactant
C -1.6 -1.0 -0.6
C -1.1 -0.0 0.4
N -0.1 0.8 0.2
C 0.5 1.7 1.2
N -0.3 1.8 2.3
P 0.6 0.7 -1.5
C 0.7 -1.1 -1.6
C -0.4 -1.8 -1.1
S -0.6 -3.5 -1.1
C 1.9 -1.7 -2.0
N 3.0 -2.0 -2.4
H -1.9 -0.4 -1.5
H -2.4 -1.6 -0.3
H -1.5 0.0 1.4
H 0.6 2.6 0.6
H 1.5 1.3 1.4
H -0.7 2.7 2.4
H 0.2 1.5 3.2
H 1.9 1.0 -1.1

Changing bonds at start, saddle and product (Å; atoms numbered as listed): C1-C8 4.01, 2.22, 1.55


COCC(Br)(/C=N\O)CO → Br.COC/C(=C\N=O)CO (loss of hydrogen bromide)

20
reactant, positions in Å
C 2.4 1.4 -0.3
O 1.2 1.0 0.2
C 0.8 -0.3 -0.3
C -0.6 -0.5 0.2
Br -1.0 -2.4 -0.4
C -1.6 0.4 -0.4
N -1.9 0.7 -1.6
O -1.3 -0.0 -2.6
C -0.7 -0.6 1.7
O -2.0 -0.8 2.2
H 2.6 2.4 0.1
H 2.3 1.5 -1.4
H 3.2 0.7 -0.1
H 1.5 -1.1 0.2
H 0.9 -0.3 -1.3
H -2.1 1.0 0.3
H -1.0 -0.9 -2.2
H 0.0 -1.3 2.1
H -0.4 0.4 2.1
H -2.3 -1.7 1.9

20
transition state, 33.9 kcal/mol above the reactant
C 2.7 1.2 -0.2
O 1.4 1.0 0.3
C 0.7 0.1 -0.4
C -0.7 0.1 0.2
Br -1.0 -2.9 -0.5
C -1.9 0.3 -0.5
N -2.0 0.2 -1.8
O -1.3 -0.7 -2.3
C -0.7 -0.0 1.7
O -1.9 -0.4 2.2
H 3.2 1.9 0.4
H 2.7 1.4 -1.2
H 3.3 0.2 -0.1
H 1.1 -0.9 -0.4
H 0.6 0.4 -1.5
H -2.7 0.6 0.1
H -1.0 -1.6 -1.6
H 0.1 -0.7 2.0
H -0.4 1.0 2.1
H -2.1 -1.3 1.9

20
product, +25.5 kcal/mol relative to the reactant
C 2.8 1.0 -0.2
O 1.5 1.0 0.3
C 0.6 0.2 -0.5
C -0.7 0.2 0.2
Br -0.7 -3.4 -0.7
C -1.9 0.1 -0.5
N -2.1 0.1 -1.9
O -1.2 -0.5 -2.4
C -0.7 0.3 1.7
O -2.0 0.1 2.3
H 3.4 1.6 0.5
H 2.8 1.4 -1.2
H 3.2 -0.1 -0.2
H 1.0 -0.8 -0.5
H 0.6 0.6 -1.5
H -2.9 0.3 0.1
H -0.7 -2.3 -1.5
H 0.0 -0.3 2.1
H -0.4 1.3 2.0
H -2.2 -0.8 2.2

Changing bonds at start, saddle and product (Å; atoms numbered as listed): C4-Br5 1.99, 3.02, 3.74; O8-H17 0.97, 1.22, 2.01; Br5-H17 2.36, 1.69, 1.43